Calculated reactions, lowest barriers found (gas phase, electronic energies; products apart; closed-shell steps only; from a machine-learned potential)

N/C=C/OCCCl
1. C=CCl.NCC=O; ΔE = +0.32 ± 0.02 eV   activation energy 2.13 ± 0.02 eV
2. C=CO/C=C/N.Cl; ΔE = +0.65 ± 0.02 eV   activation energy 2.75 ± 0.02 eV  (loss of hydrogen chloride)
3. N=CCOCCCl; ΔE = -0.08 ± 0.02 eV   activation energy 2.80 ± 0.02 eV  ([1,3] hydrogen shift)
4. C#CN.OCCCl; ΔE = +1.27 ± 0.02 eV   activation energy 3.30 ± 0.02 eV

* * *

[SiH3]/C=C\OCOc1ccccc1
1. COc1ccccc1.O=CC=[SiH2]; ΔE = +1.16 ± 0.04 eV   activation energy 3.12 ± 0.04 eV
2. CO/C=C\[SiH2]Oc1ccccc1; ΔE = -1.48 ± 0.04 eV   activation energy 3.15 ± 0.04 eV
3. [SiH2]=CCOCOc1ccccc1; ΔE = +0.95 ± 0.04 eV   activation energy 3.53 ± 0.04 eV  ([1,3] hydrogen shift)
4. O=CO/C=C\[SiH3].c1ccccc1; ΔE = -0.24 ± 0.04 eV   activation energy 4.31 ± 0.04 eV

* * *

CC(=O)CCO/C=C/C(N)=O
1. CC(=O)CCO/C=C/C(=N)O; ΔE = +0.58 ± 0.03 eV   activation energy 2.11 ± 0.03 eV  ([1,3] hydrogen shift)
2. C=CC(C)=O.NC(=O)CC=O; ΔE = +0.46 ± 0.03 eV   activation energy 2.13 ± 0.03 eV
3. C=C1CCOCC(C(N)=O)O1; ΔE = +0.41 ± 0.03 eV   activation energy 2.70 ± 0.03 eV
4. CC(=O)CCOC=C=C(N)O; ΔE = +1.75 ± 0.03 eV   activation energy 2.85 ± 0.03 eV  ([1,3] hydrogen shift)
5. C=COCCC(C)=O.N=C=O; ΔE = +0.85 ± 0.03 eV   activation energy 3.12 ± 0.03 eV  (loss of isocyanic acid)

* * *

NC(=O)CO/C=C/Br
1. C=C(N)OC(Br)C=O; ΔE = +0.69 ± 0.02 eV   activation energy 2.30 ± 0.02 eV  ([3,3] sigmatropic shift)
2. N[C@@]12CO[C@@H](O1)[C@H]2Br; ΔE = +1.05 ± 0.03 eV   activation energy 2.70 ± 0.03 eV
3. N/C(O)=C\O/C=C/Br; ΔE = +1.10 ± 0.02 eV   activation energy 2.92 ± 0.03 eV  ([1,3] hydrogen shift)
4. NC1=COC(CBr)O1; ΔE = +0.60 ± 0.02 eV   activation energy 3.25 ± 0.03 eV
5. O=C1COCC(Br)N1; ΔE = -0.58 ± 0.02 eV   activation energy 3.68 ± 0.02 eV

* * *

CO/C=C/OCC(C)C
1. C=C(C)C.COCC=O; ΔE = +0.26 ± 0.02 eV   activation energy 2.15 ± 0.02 eV

* * *

C/C=C\OCc1ccc(C)cc1
1. C=C1C=CC(C)=C[C@@H]1[C@H](C)C=O; ΔE = +0.48 ± 0.02 eV   activation energy 1.69 ± 0.02 eV  ([3,3] sigmatropic shift)
2. C=CC.Cc1ccc(C=O)cc1; ΔE = +0.12 ± 0.02 eV   activation energy 3.41 ± 0.09 eV  (loss of propene)
3. C/C=C\OCC1=C[C@@H]2C[C@@H]2C=C1; ΔE = +1.61 ± 0.02 eV   activation energy 3.82 ± 0.09 eV

* * *

C=CCCOC=C
1. C=CC=C.CC=O; ΔE = +0.14 ± 0.01 eV   activation energy 2.09 ± 0.01 eV  (loss of acetaldehyde)
2. C1=CCOCCC1; ΔE = -0.56 ± 0.01 eV   activation energy 2.36 ± 0.01 eV
3. C=C1OCCC1C; ΔE = -0.97 ± 0.01 eV   activation energy 3.01 ± 0.09 eV
4. C=C1CCOC1C; ΔE = -0.78 ± 0.01 eV   activation energy 3.97 ± 0.01 eV

* * *

OCCCO/C=C/C1CO1
1. O=CC/C=C/OCCCO; ΔE = -0.91 ± 0.02 eV   activation energy 2.12 ± 0.09 eV
2. OCCCOC1C=COC1; ΔE = -0.92 ± 0.02 eV   activation energy 2.40 ± 0.02 eV  ([1,3] shift of a group)
3. C=O.CCO/C=C/C1CO1; ΔE = +0.79 ± 0.02 eV   activation energy 4.12 ± 0.02 eV  (loss of formaldehyde)